Lowest calculated barriers found (electronic energies, gas phase; relative to separate molecules; products apart, ions in contact; closed-shell steps only; from a machine-learned potential)

Start: CCC(=O)P(C)NS
* C/P=[NH+]\[S-].CCC=O, activation energy 42.0 ± 0.6 kcal/mol, ΔE = 26.0 ± 0.6 kcal/mol
* CCC1(O)SNP1C, activation energy 50.0 ± 2.1 kcal/mol, ΔE = 8.3 ± 0.6 kcal/mol
* C/C=C(\O)P(C)NS, activation energy 72.0 ± 0.6 kcal/mol, ΔE = 8.4 ± 0.6 kcal/mol
* CCC(=O)P(S)NC, activation energy 72.8 ± 0.6 kcal/mol, ΔE = -16.4 ± 0.6 kcal/mol
* CCC1OSNP1C, activation energy 74.4 ± 0.6 kcal/mol, ΔE = 5.6 ± 0.6 kcal/mol


Start: CS1(=O)=[O+]COC1
* C=[O+]COS(C)=O, activation energy 24.0 ± 0.5 kcal/mol, ΔE = 10.9 ± 0.5 kcal/mol
* C[O+]1COS(=O)C1, activation energy 71.1 ± 0.5 kcal/mol, ΔE = 17.7 ± 0.5 kcal/mol
* C[S+](CO)OC=O, activation energy 91.0 ± 0.5 kcal/mol, ΔE = -19.7 ± 0.5 kcal/mol


Start: BrCC#CCBr
* C=C=C(Br)CBr, activation energy 52.3 ± 2.0 kcal/mol, ΔE = -0.8 ± 0.4 kcal/mol
* Br.C=C=C=CBr, activation energy 57.4 ± 0.4 kcal/mol, ΔE = 26.6 ± 0.5 kcal/mol
* BrC=C=C=CBr.[H][H], activation energy 88.2 ± 0.4 kcal/mol, ΔE = 45.0 ± 0.4 kcal/mol


Start: C=C(S)C(O)P.C=CC(N)(N)S
* NC(N)(S)CCCC(=S)C(O)P, activation energy 23.1 ± 0.8 kcal/mol, ΔE = -31.5 ± 0.8 kcal/mol


Start: CN(C)C(=N)C1=CCC1
* C=CC(=C)C(=N)N(C)C, activation energy 35.1 ± 0.7 kcal/mol, ΔE = -9.3 ± 0.6 kcal/mol
* CN(C)C1=NC12CCC2, activation energy 82.4 ± 2.1 kcal/mol, ΔE = 18.2 ± 0.6 kcal/mol
* CN(C)/C(N)=C1/C=CC1, activation energy 83.0 ± 0.7 kcal/mol, ΔE = 11.4 ± 0.6 kcal/mol


Start: CCC(N)C=C=CN
* C#CCN.CCC=N, activation energy 54.1 ± 0.6 kcal/mol, ΔE = 23.2 ± 0.6 kcal/mol
* CCC1CC=C(N)N1, activation energy 75.6 ± 0.6 kcal/mol, ΔE = -31.7 ± 0.6 kcal/mol
* CC.N=CC=C=CN, activation energy 106.1 ± 0.6 kcal/mol, ΔE = 16.3 ± 0.6 kcal/mol


Start: FC1C=C2CNCC2=N1
* FC1=NC2=C(CNC2)C1, activation energy 33.7 ± 0.6 kcal/mol, ΔE = -2.9 ± 0.6 kcal/mol
* Fc1cc2c([nH]1)CNC2, activation energy 40.1 ± 0.6 kcal/mol, ΔE = -7.8 ± 0.6 kcal/mol
* FC1C=NC2=C1CNC2, activation energy 49.5 ± 0.6 kcal/mol, ΔE = 9.6 ± 0.6 kcal/mol
* C1=CC2=CNCC2=N1.F, activation energy 88.6 ± 0.7 kcal/mol, ΔE = -2.7 ± 0.6 kcal/mol
* C=NCC1=NC(F)C=C1, activation energy 92.1 ± 2.1 kcal/mol, ΔE = 7.2 ± 0.6 kcal/mol
* F[C@@H]1C[C@@]23CN2CC3=N1, activation energy 98.7 ± 0.6 kcal/mol, ΔE = 34.6 ± 0.6 kcal/mol


Start: C=C(O)N(C)C(C)(N)CC
* C=C([O-])[NH+](C)C(C)(N)CC, activation energy 33.0 ± 0.7 kcal/mol, ΔE = 11.6 ± 0.7 kcal/mol
* C/N=C(/C)O.CCC(C)=N, activation energy 34.6 ± 0.8 kcal/mol, ΔE = 0.8 ± 0.7 kcal/mol
* CCC(C)(N)N(C)C(C)=O, activation energy 39.7 ± 0.7 kcal/mol, ΔE = -23.6 ± 0.7 kcal/mol
* C=C(O)N(C)C(C)=N.CC, activation energy 96.9 ± 0.7 kcal/mol, ΔE = 9.6 ± 0.7 kcal/mol


Start: CSC1=NC(F)CC1=O
* C=[S+]C1=C([O-])CC(F)N1, activation energy 46.7 ± 0.6 kcal/mol, ΔE = 34.6 ± 0.6 kcal/mol
* CSC1(F)N=CCC1=O, activation energy 55.7 ± 0.7 kcal/mol, ΔE = 9.4 ± 0.6 kcal/mol
* CSC1=NC=CC1=O.F, activation energy 58.1 ± 0.6 kcal/mol, ΔE = 18.9 ± 0.6 kcal/mol
* CSC1=C([O-])CC(F)=[NH+]1, activation energy 76.5 ± 0.7 kcal/mol, ΔE = 32.6 ± 0.6 kcal/mol
* CSC1=NC(F)C=C1O, activation energy 82.7 ± 0.7 kcal/mol, ΔE = 11.5 ± 0.6 kcal/mol
* CS/C=N/C(F)C=C=O, activation energy 86.7 ± 0.6 kcal/mol, ΔE = 24.1 ± 0.6 kcal/mol
* CSC1=C(O)CC(F)=N1, activation energy 93.2 ± 0.6 kcal/mol, ΔE = 10.8 ± 0.6 kcal/mol


Start: C=C1CCC(C(=O)Cl)C1
* C=C1CCC=C(Cl)OC1, activation energy 54.4 ± 0.6 kcal/mol, ΔE = 27.4 ± 0.6 kcal/mol
* C=CC(=C)C/C=C(\O)Cl, activation energy 71.7 ± 0.6 kcal/mol, ΔE = 32.6 ± 0.6 kcal/mol
* C=C1CC/C(=C(\O)Cl)C1, activation energy 79.8 ± 0.6 kcal/mol, ΔE = 17.8 ± 0.6 kcal/mol
* C=C1CCC(Cl)C1.[C-]#[O+], activation energy 80.8 ± 0.6 kcal/mol, ΔE = 10.3 ± 0.6 kcal/mol
* Cl[C@@H]1OCC2=CC[C@@H]1C2, activation energy 83.7 ± 0.7 kcal/mol, ΔE = 47.5 ± 0.6 kcal/mol
* C=C(C)CC(=C)C(=O)Cl, activation energy 85.0 ± 2.1 kcal/mol, ΔE = 14.2 ± 0.6 kcal/mol
* C=C1CCC(=O)C(Cl)C1, activation energy 89.6 ± 0.7 kcal/mol, ΔE = 2.7 ± 0.6 kcal/mol
* O[C@@]1(Cl)CC2=CC[C@@H]1C2, activation energy 91.8 ± 0.6 kcal/mol, ΔE = 59.0 ± 0.6 kcal/mol


Start: C[C@@H](OC=N)[C@@](O)(CN)ON
* CC(OC=N)C(=O)CN.NO, activation energy 40.6 ± 0.8 kcal/mol, ΔE = 14.0 ± 0.8 kcal/mol
* C[C@@H](O)[C@@](O)(CN)ONC=N, activation energy 50.5 ± 0.8 kcal/mol, ΔE = -0.1 ± 0.8 kcal/mol
* C[C@@H](O)[C@@](O)(CNC=N)ON, activation energy 54.9 ± 0.8 kcal/mol, ΔE = -4.0 ± 0.8 kcal/mol
* C=CC(O)(CN)ON.NC=O, activation energy 55.5 ± 0.8 kcal/mol, ΔE = 8.9 ± 0.8 kcal/mol
* C=CC(O)(CN)ON.N=CO, activation energy 66.8 ± 0.8 kcal/mol, ΔE = 19.7 ± 0.8 kcal/mol


Start: CCC(CBr)NN
* CCC(=N)CBr.N, activation energy 67.2 ± 0.5 kcal/mol, ΔE = -13.8 ± 0.5 kcal/mol
* C=C(CC)N[NH3+].[Br-], activation energy 69.6 ± 0.5 kcal/mol, ΔE = 8.1 ± 0.5 kcal/mol